[R]C#N with pyrrole (addition): calculated barriers for 12 substituents R (gas phase, electronic energies; relative to separate molecules; closed-shell steps only; lowest routes found; from a machine-learned potential, ±0.7 kcal/mol)

R = trimethylsilyl: C[Si](C)(C)C#N.c1cc[nH]c1 → C[Si](C)(C)C(=N)n1cccc1

barrier, reaction energy (kcal/mol)
R = carboxymethyl, 61.4, -10.6
R = dimethylphosphino, 64.8, -4.4
R = dimethylamino, 46.6, -17.7
R = hydroxymethyl, 60.5, -13.0
R = methyl, 62.4, -8.0
R = aminomethyl, 62.8, -8.8
R = ethyl, 61.1, -7.6
R = 2-hydroxyethyl, 62.0, -7.2
R = isopropyl, 60.5, -7.6
R = H, 68.0, -10.2
R = trimethylsilyl, 64.7, 3.0
R = ethynyl, 67.2, -10.5